Isomers by computed energy, kcal/mol (gas phase, no zero-point energy; best shapes found; machine-learned potential, ±0.6 kcal/mol)

COC(=O)C(C=S)CO ≈ O=C1CO[C@@H](S)[C@H]1CO < CO[C@H]1SC(=O)[C@@H]1CO < COC(=S)C(C=O)CO < COC(S)C(=C=O)CO < COC1SC(O)=C1CO
0, 0, 2, 4, 23, 26

Cc1ccc(C2CNC2=O)cc1 < Cc1ccc(C(=C=O)CN)cc1 < Cc1ccc(C2CN=C2O)cc1 < C=[NH+]/C([O-])=C\c1ccc(C)cc1 < C=[NH+]/C([O-])=C/c1ccc(C)cc1
0, 14, 15, 35, 38

O=C=NC(F)CCc1ccccc1 < O=C1N[C@H](F)[C@H]1Cc1ccccc1 < O=C(CCc1ccccc1)/N=C\F
0, 5, 11

CC[C@]1(C)OC=C[C@H]1C < CC/C(C)=C(/C)CC=O ≈ C/C=C(\C)C(C)CC=O < C=C(CC)C(C)CC=O < CCC(C)(C)/C=C\C=O < C/C=C(\C)C(C)/C=C\O < C=C(CC)C(C)/C=C\O
0, 5, 5, 6, 7, 11, 13

CC(C)(C)CCN=C=O < CC(C)(C)C1CNC1=O < CC1(C)CC1CNC=O < CC(C)(C)C1CN=C1O < CC(C)(C)C(=C=O)CN < C=[NH+]/C([O-])=C/C(C)(C)C
0, 5, 15, 21, 24, 42

B1[SiH2]OC=CS1 < C1=[O+][SiH2][BH-]2SC12 < C1=[O+]S[BH-]2[SiH2]C12 < O1C2[SiH2][BH-]3C2[S+]13
0, 19, 55, 80

C=CC(Cc1ccc(N)cc1)N=C=O < C=C[C@H]1NC(=O)[C@H]1c1ccc(N)cc1 < C=C[C@H]1NC(=O)[C@H]1C1=CCC(=N)C=C1
0, 7, 34

C=C1CC(=O)CCN1C < C=C(C)N1CCC(=O)C1 < C=CC(=O)C/C(C)=N\C < C=C(C)N(C)CC=C=O < CC(C)=[N+](C)CC#C[O-]
0, 1, 13, 25, 59

CC(N=C=O)OC(F)(F)F < O=C1CC(OC(F)(F)F)N1 < OC1=NC(OC(F)(F)F)C1 < OC1=CC(OC(F)(F)F)N1
0, 8, 24, 41

CC1C=C(S)C(=O)C(=O)O1 < CC1CC(=S)C(=O)C(=O)O1 ≈ C/C=C/C(=S)C(=O)C(=O)O < C/C=C\C(=S)C(=O)C(=O)O < C=CCC(=S)C(=O)C(=O)O < CC(=O)CC(=S)C(=O)C=O
0, 7, 7, 10, 14, 19